Computed reactions, easiest found (electronic energies, gas phase; reactants and products apart; closed-shell steps only; machine-learned potential, ±0.6 kcal/mol)

# COCC[C@@H]1[C@@]2(C)N[C@@]12S
1. COCC[C@H]1C(=S)[C@]1(C)N; reaction energy -18.4 kcal/mol, Ea = 35.2 kcal/mol

---

# C=CC(S)C=C.Cc1[pH]ncc1Cl
1. C=C[C@H](S)[C@H](C)[C@H]1N=PC(C)=C1Cl; reaction energy -26.1 kcal/mol, Ea = 18.6 kcal/mol

---

# C=C=CC1(C)CN1C
1. C=C/C=C(/C)CN=C; reaction energy -27.2 kcal/mol, Ea = 27.8 kcal/mol
2. C=C/C=C(\C)CN=C; reaction energy -27.8 kcal/mol, Ea = 46.3 kcal/mol
3. C=C=[C-]C1(C)C[NH+]1C; reaction energy 49.2 kcal/mol, Ea = 57.6 kcal/mol
4. C=C=CC(=C)CNC; reaction energy -10.3 kcal/mol, Ea = 60.1 kcal/mol
5. C#CCC/C(C)=N/C; reaction energy -17.0 kcal/mol, Ea = 60.4 kcal/mol
6. C#CC.C=C1CN1C; reaction energy 33.5 kcal/mol, Ea = 71.5 kcal/mol
7. C#C/C=C(\C)CNC; reaction energy -11.2 kcal/mol, Ea = 74.0 kcal/mol

---

# CC1=NN[C@H]2C[C@H]2C1
1. C=C1C[C@@H]2C[C@@H]2NN1; reaction energy 16.7 kcal/mol, Ea = 70.5 kcal/mol
2. C=C(C)NNC1C=C1; reaction energy 54.4 kcal/mol, Ea = 81.3 kcal/mol
3. CC1=N[NH2+][C-]2CC2C1; reaction energy 60.4 kcal/mol, Ea = 84.5 kcal/mol